Computed reactions, easiest found (gas phase, electronic energies; reactants and products apart; closed-shell steps only)

C1=CCC=C1.C=CC#N
* N#C[C@H]1C[C@@H]2C=C[C@H]1C2, activation energy 0.61 ± 0.03 eV; reaction energy -1.28 ± 0.03 eV
* N#C[C@H]1C[C@H]2C=C[C@@H]1C2, activation energy 0.62 ± 0.03 eV; reaction energy -1.27 ± 0.03 eV
* C=CC1=N[C@H]2C=C[C@@H]1C2, activation energy 1.20 ± 0.03 eV; reaction energy -0.24 ± 0.03 eV
* C1=CC[C@H]2C=CC[C@H]2N=1, activation energy 1.71 ± 0.03 eV; reaction energy +0.74 ± 0.03 eV
* C=C/C=N/C1C=CC=C1, activation energy 2.08 ± 0.03 eV; reaction energy +0.01 ± 0.03 eV


C#[N+][O-].N#C/C=C\C=O
* N#C[C@H]1ON=C[C@H]1C=O, activation energy 0.46 ± 0.03 eV; reaction energy -1.54 ± 0.03 eV
* N#C/C=C\C1OC=NO1, activation energy 0.58 ± 0.03 eV; reaction energy -1.44 ± 0.03 eV
* N#C[C@H]1C=NO[C@H]1C=O, activation energy 0.58 ± 0.03 eV; reaction energy -1.58 ± 0.03 eV
* O=C/C=C\c1ncno1, activation energy 0.71 ± 0.03 eV; reaction energy -2.34 ± 0.03 eV
* N#C/C=C\C(=O)/C=N\O, activation energy 1.66 ± 0.03 eV; reaction energy -1.41 ± 0.03 eV


C=C(C#N)C(C)(N)OC
* C=C(C#N)C(C)=N.CO, activation energy 2.24 ± 0.03 eV; reaction energy +0.55 ± 0.03 eV
* COC/C(C#N)=C(\C)N, activation energy 2.25 ± 0.03 eV; reaction energy -0.26 ± 0.03 eV
* C.C=C(C#N)C(=N)OC, activation energy 4.29 ± 0.03 eV; reaction energy +0.23 ± 0.03 eV


CC/C(N)=C(/C=O)CCO
* CCC(=N)/C(=C\O)CCO, activation energy 0.39 ± 0.03 eV; reaction energy +0.27 ± 0.03 eV
* C=O.CC/C(N)=C(\C)C=O, activation energy 3.89 ± 0.03 eV; reaction energy +0.81 ± 0.03 eV
* CC.N=C=C(C=O)CCO, activation energy 4.63 ± 0.03 eV; reaction energy +1.43 ± 0.03 eV


CC([SiH3])c1ccccc1
* CC1[SiH2]C12C=CCC=C2, activation energy 2.77 ± 0.03 eV; reaction energy +1.88 ± 0.03 eV
* C=C[SiH3].c1ccccc1, activation energy 4.08 ± 0.09 eV; reaction energy +1.11 ± 0.03 eV


C/C(C=O)=C\Cl.C/C(S)=N\CO
* CC(=S)N(CO)C(O)/C(C)=C/Cl, activation energy 0.28 ± 0.04 eV; reaction energy -0.97 ± 0.04 eV
* C/C(=C/O)C(Cl)OC/N=C(\C)S, activation energy 1.29 ± 0.04 eV; reaction energy -0.41 ± 0.04 eV
* CC(=S)N(CO)C(C)(C=O)CCl, activation energy 1.31 ± 0.04 eV; reaction energy -1.03 ± 0.04 eV
* C[C@H](C=O)[C@H](Cl)[C@@](C)(S)/N=C\O, activation energy 1.77 ± 0.04 eV; reaction energy -1.00 ± 0.04 eV
* C/C(=N\CO)S[C@H](Cl)[C@@H](C)C=O, activation energy 2.17 ± 0.09 eV; reaction energy -0.74 ± 0.04 eV


BC.N#C/C=C/Cl
* CBC(C#N)CCl, activation energy 0.09 ± 0.02 eV; reaction energy -1.58 ± 0.02 eV
* CBN=C/C=C/Cl, activation energy 0.20 ± 0.02 eV; reaction energy -1.82 ± 0.02 eV
* CBC(Cl)CC#N, activation energy 0.21 ± 0.02 eV; reaction energy -1.60 ± 0.02 eV
* CB/N=C\C=C\Cl, activation energy 0.28 ± 0.02 eV; reaction energy -1.74 ± 0.02 eV
* CB/C(C#N)=C\Cl.[H][H], activation energy 0.86 ± 0.02 eV; reaction energy -0.18 ± 0.02 eV
* CBN=C=CCCl, activation energy 1.18 ± 0.02 eV; reaction energy -1.62 ± 0.02 eV
* B/C(Cl)=C\C#N.C, activation energy 1.19 ± 0.02 eV; reaction energy -0.25 ± 0.02 eV


COCC(OC(C)=O)c1ccccc1
* COC/C=C1\C=CC=CC1OC(C)=O, activation energy 2.49 ± 0.02 eV; reaction energy +1.40 ± 0.02 eV